Computed reactions and their energies (gas phase, electronic energies; relative to separate molecules; products in contact; from a machine-learned potential, ±9 kJ/mol)

C=C1C(=N)P1N.CS/N=C/CF

| product | reaction energy (kJ/mol) |
|---|---|
| C/[S+]=N/C=C/F.C=C(C=N)[P-]N | +17 |